Computed reactions and their energies (electronic energies, gas phase; products apart; closed-shell steps only; machine-learned potential, ±0.6 kcal/mol)

reactant: N#CCC(Cl)CCCO
product: Cl.N#CC/C=C/CCO
reaction energy: 19.7 kcal/mol

reactant: N#CCC(Cl)CCCO
product: Cl.N#CC/C=C\CCO
reaction energy: 20.8 kcal/mol

reactant: N#CCC(Cl)CCCO
product: C=CCC(Cl)CC#N.O
reaction energy: 11.6 kcal/mol

reactant: N#CCC(Cl)CCCO
product: C=O.CCC(Cl)CC#N
reaction energy: 18.1 kcal/mol

reactant: N#CCC(Cl)CCCO
product: N=C=CC(Cl)CCCO
reaction energy: 26.6 kcal/mol

reactant: CCC(Cl)CF
product: CCC(F)CCl
reaction energy: -0.9 kcal/mol

reactant: CCC(Cl)CF
product: C/C=C\CF.Cl
reaction energy: 21.0 kcal/mol

reactant: CCC(Cl)CF
product: CC/C=C\F.Cl
reaction energy: 19.5 kcal/mol

reactant: CCC(Cl)CF
product: C=C(Cl)CC.F
reaction energy: 12.0 kcal/mol

reactant: CCC(Cl)CF
product: CC(Cl)CCF
reaction energy: -1.4 kcal/mol

reactant: CCC(Cl)CF
product: CCC(C)(F)Cl
reaction energy: -6.1 kcal/mol

reactant: CCC(Cl)CF
product: C/C=C\Cl.CF
reaction energy: 27.1 kcal/mol

reactant: O=[N+]([O-])C(Cl)CCC1CC1
product: Cl/C=C\CC1CC1.O=NO
reaction energy: 15.4 kcal/mol

reactant: O=[N+]([O-])C(Cl)CCC1CC1
product: O=NOC(Cl)CCC1CC1
reaction energy: -3.3 kcal/mol

reactant: O=[N+]([O-])C(Cl)CCC1CC1
product: ON1O[C@H](C2CC2)C[C@H]1Cl
reaction energy: 4.2 kcal/mol

reactant: O=[N+]([O-])C(Cl)CCC1CC1
product: [O-]/[N+](O)=C(\Cl)CCC1CC1
reaction energy: 13.0 kcal/mol

reactant: O=[N+]([O-])C(Cl)CCC1CC1
product: Cl[C@H]1CC[C@@H]2CCON1O2
reaction energy: -6.9 kcal/mol

reactant: C=CCC(Cl)CCC(F)F
product: C=C/C=C/CCC(F)F.Cl
reaction energy: 15.1 kcal/mol

reactant: C=CCC(Cl)CCC(F)F
product: C=CC/C=C\CC(F)F.Cl
reaction energy: 20.5 kcal/mol

reactant: C=CCC(Cl)CCC(F)F
product: C=CC.FC(F)C/C=C\Cl
reaction energy: 25.1 kcal/mol

reactant: C=CCC(Cl)CCC(F)F
product: C=CCC(Cl)C/C=C/F.F
reaction energy: 22.6 kcal/mol

reactant: C=CCC(Cl)CCC(F)F
product: C=CCC(Cl)C/C=C\F.F
reaction energy: 22.0 kcal/mol

reactant: C=CCC(Cl)CCC(F)F
product: C[C@H]1C[C@@H](Cl)C[C@@H]1C(F)F
reaction energy: -18.1 kcal/mol

reactant: C=CCC(Cl)CCC(F)F
product: FC1(F)CCCC(Cl)CC1
reaction energy: -22.3 kcal/mol

reactant: C=CCC(Cl)CCC(F)F
product: FC(F)C[C@H]1CCC[C@H]1Cl
reaction energy: -17.5 kcal/mol

reactant: C=CCC(Cl)CCC(F)F
product: FC(F)[C@H]1CCC[C@@H](Cl)C1
reaction energy: -23.0 kcal/mol

reactant: CP(C)CCCCl
product: C=CCP(C)C.Cl
reaction energy: 17.9 kcal/mol

reactant: CP(C)CCCCl
product: C=CC[PH](C)(C)Cl
reaction energy: 14.2 kcal/mol

reactant: CP(C)CCCCl
product: CC(Cl)CP(C)C
reaction energy: -2.1 kcal/mol

reactant: C=C(C)C(Cl)CCC(F)F
product: C=C(C)/C=C/CC(F)F.Cl
reaction energy: 14.8 kcal/mol

reactant: C=C(C)C(Cl)CCC(F)F
product: C=C(C)/C=C\CC(F)F.Cl
reaction energy: 19.2 kcal/mol

reactant: C=C(C)C(Cl)CCC(F)F
product: C=CC(F)F.CC(C)=CCl
reaction energy: 26.6 kcal/mol

reactant: C=C(C)C(Cl)CCC(F)F
product: C=C(C)C(Cl)C/C=C\F.F
reaction energy: 21.7 kcal/mol

reactant: C=C(C)C(Cl)CCC(F)F
product: CC(C)(Cl)/C=C/CC(F)F
reaction energy: -0.7 kcal/mol

reactant: C=C(C)C(Cl)CCC(F)F
product: C[C@H]1CC(F)(F)CC[C@H]1Cl
reaction energy: -27.0 kcal/mol

reactant: C=C(C)C(Cl)CCC(F)F
product: C[C@H]1CC(F)(F)CC[C@@H]1Cl
reaction energy: -26.3 kcal/mol

reactant: FCCC(F)Cl
product: Cl.F/C=C\CF
reaction energy: 21.8 kcal/mol

reactant: FCCC(F)Cl
product: Cl.F/C=C/CF
reaction energy: 21.6 kcal/mol

reactant: FCCC(F)Cl
product: C=CC(F)Cl.F
reaction energy: 14.9 kcal/mol

reactant: FCCC(F)Cl
product: F.FC/C=C/Cl
reaction energy: 16.7 kcal/mol

reactant: FCCC(F)Cl
product: F.FC/C=C\Cl
reaction energy: 16.8 kcal/mol

reactant: FCCC(F)Cl
product: FCC(F)CCl
reaction energy: 2.0 kcal/mol

reactant: FCCC(F)Cl
product: F.FC1(Cl)CC1
reaction energy: 23.9 kcal/mol

reactant: OCCCCC(Cl)Br
product: Br.OCCC/C=C\Cl
reaction energy: 17.8 kcal/mol

reactant: OCCCCC(Cl)Br
product: Br.OCCC/C=C/Cl
reaction energy: 18.4 kcal/mol

reactant: OCCCCC(Cl)Br
product: Cl.OCCC/C=C/Br
reaction energy: 16.8 kcal/mol

reactant: OCCCCC(Cl)Br
product: OCCCC(Br)CCl
reaction energy: -4.4 kcal/mol

reactant: OCCCCC(Cl)Br
product: C=CCCC(Cl)Br.O
reaction energy: 11.6 kcal/mol

reactant: OCCCCC(Cl)Br
product: O=CCCCC(Cl)Br.[H][H]
reaction energy: 24.1 kcal/mol

reactant: OCCCCC(Cl)Br
product: C=O.CCCC(Cl)Br
reaction energy: 17.9 kcal/mol